Calculated barriers (gas phase, no zero-point energy; relative to separate molecules; ±0.7 kcal/mol)

CNC1C=C1C(N)=O
* C/[NH+]=C\C=C=C(N)[O-], Ea = 14.7 kcal/mol
* C=NC1C/C1=C(\N)O, Ea = 38.3 kcal/mol

* * *

C#COCN=N.OC(P)=C=CS
* N=NCO/C=C/C(=C/S)C(=O)P, Ea = 23.2 kcal/mol
* C=C(OCN=N)/C(C=S)=C(\O)P, Ea = 26.5 kcal/mol